Lowest calculated barriers found (gas phase, no zero-point energy; products apart; machine-learned potential)

reaction, reaction energy, barrier (kcal/mol)
N/C(=C\Cl)SC=C=O>>C#COC(Cl)C(N)=S  30 ± 1  50 ± 1
N/C(=C\Cl)SC=C=O>>O=C1CS/C(=C/Cl)N1  -34 ± 1  52 ± 1
N/C(=C\Cl)SC=C=O>>N=C=CCl.O=C1CS1  36 ± 1  56 ± 1
N/C(=C\Cl)SC=C=O>>N=C1SCC(=O)C1Cl  -22 ± 1  59 ± 1
N/C(=C\Cl)SC=C=O>>NC(=S)C(Cl)C=C=O  -14 ± 1  66 ± 2
N/C(=C\Cl)SC=C=O>>N=C=CCl.O=CC=S  39 ± 1  71 ± 1